Easiest calculated reactions found for COC=O, by partner (electronic energies, gas phase; relative to separate molecules)

aniline: CO[C@@H](O)[C@@H]1C=CC=CC1=N, barrier 39.5 ± 0.8 kcal/mol, ΔE 25.6 ± 0.8 kcal/mol
hydrogen peroxide: COC(O)OO, barrier 36.0 ± 0.3 kcal/mol, ΔE -2.9 ± 0.2 kcal/mol
formic acid: COC(O)OC=O, barrier 13.8 ± 0.3 kcal/mol, ΔE 1.9 ± 0.3 kcal/mol
methyl vinyl ether: COC(CC=O)OC, barrier 47.8 ± 0.3 kcal/mol, ΔE -6.3 ± 0.3 kcal/mol
imidazole: CO[C@@H](O)[C@H]1C=NC=N1, barrier 41.3 ± 0.6 kcal/mol, ΔE 15.2 ± 0.6 kcal/mol
cyclopentadiene: CO[C@@H]1O[C@@H]2C=C[C@H]1C2, barrier 33.7 ± 0.4 kcal/mol, ΔE 5.7 ± 0.4 kcal/mol